Isomers, calculated energies in eV (gas phase, electronic energies; best shapes found; ±0.03 eV)

NC1(F)CPCOC1=S  0.00
C=PCC(N)(F)C(=O)S  0.06
CPCOC(=S)C(=N)F  0.48
NC(F)(C=S)CPC=O  0.63
N[C@]1(F)CP2CO[C@]21S  0.70
C=PCO/C(S)=C(/N)F  1.51

CN1CNCCC1=O  0.00
COC1=NCNCC1  0.68
C=NC(CC=N)OC  1.79
COC1=CC[NH2+]C[N-]1  2.70